Lowest calculated barriers found (electronic energies, gas phase; products apart; machine-learned potential)

Reactant: O=C(O)C(=O)C(F)F
Product: O=C1OC1(O)C(F)F
Reaction energy: 106 ± 2 kJ/mol
Barrier: 159 ± 2 kJ/mol

Reactant: O=C(O)C(=O)C(F)F
Product: O=C(O)C(F)F.[C-]#[O+]
Reaction energy: -7 ± 2 kJ/mol
Barrier: 223 ± 2 kJ/mol

Reactant: O=C(O)C(=O)C(F)F
Product: F.O=C1OC(F)C1=O
Reaction energy: 91 ± 2 kJ/mol
Barrier: 299 ± 2 kJ/mol

Reactant: O=C(O)C(=O)C(F)F
Product: O=C=O.O=CC(F)F
Reaction energy: -40 ± 2 kJ/mol
Barrier: 317 ± 2 kJ/mol

Reactant: O=C(O)C(=O)C(F)F
Product: O=C(O)C(O)=C(F)F
Reaction energy: 35 ± 2 kJ/mol
Barrier: 348 ± 2 kJ/mol

Reactant: CSC(=O)C=O
Product: C=[S+]/C(O)=C/[O-]
Reaction energy: 151 ± 2 kJ/mol
Barrier: 217 ± 2 kJ/mol

Reactant: CSC(=O)C=O
Product: CS[C]O.[C-]#[O+]
Reaction energy: 183 ± 2 kJ/mol
Barrier: 248 ± 2 kJ/mol

Reactant: CSC(=O)C=O
Product: C=S.O=C=CO
Reaction energy: 242 ± 2 kJ/mol
Barrier: 261 ± 2 kJ/mol

Reactant: CSC(=O)C=O
Product: COC(=S)C=O
Reaction energy: 53 ± 2 kJ/mol
Barrier: 271 ± 2 kJ/mol

Reactant: N#CCC(=O)C(=O)c1ccc(C(F)(F)F)cc1
Product: N#C/C=C1/OC1(O)c1ccc(C(F)(F)F)cc1
Reaction energy: 128 ± 5 kJ/mol
Barrier: 183 ± 5 kJ/mol

Reactant: O=C(S)C(=O)CCl
Product: O=C1SC1(O)CCl
Reaction energy: 56 ± 2 kJ/mol
Barrier: 132 ± 2 kJ/mol

Reactant: O=C(S)C(=O)CCl
Product: O=C(CCl)C(O)=S
Reaction energy: 7 ± 2 kJ/mol
Barrier: 148 ± 2 kJ/mol

Reactant: O=C(S)C(=O)CCl
Product: O=C(S)/C(O)=C\Cl
Reaction energy: 24 ± 2 kJ/mol
Barrier: 300 ± 2 kJ/mol